Computed barriers for different R in [R]C#C with hydrogen chloride (addition) (electronic energies, gas phase; relative to separate molecules; lowest routes found)

R = trifluoromethoxy: C#COC(F)(F)F.Cl → FC(F)(F)O/C=C/Cl

| R | barrier (kcal/mol) | reaction energy (kcal/mol) |
|---|---|---|
| dimethylphosphino | 43.5 ± 0.4 | -27.4 ± 0.4 |
| 2-thienyl | 46.4 ± 0.6 | -30.5 ± 0.6 |
| cyclopropyl | 46.2 ± 0.4 | -28.6 ± 0.4 |
| oxiranyl | 46.7 ± 0.4 | -32.2 ± 0.4 |
| difluoromethyl | 48.2 ± 0.4 | -34.3 ± 0.4 |
| silyl | 44.7 ± 0.3 | -24.2 ± 0.3 |
| isopropenyl | 45.8 ± 0.4 | -31.5 ± 0.4 |
| 4-(trifluoromethyl)phenyl | 47.8 ± 0.9 | -29.6 ± 0.9 |
| 4-fluorophenyl | 49.2 ± 0.7 | -29.3 ± 0.7 |
| ethynyl | 51.2 ± 0.4 | -28.7 ± 0.4 |
| aminomethyl | 45.9 ± 0.3 | -29.6 ± 0.3 |
| carboxymethyl | 46.9 ± 0.5 | -30.9 ± 0.5 |
| trifluoromethoxy | 48.5 ± 0.6 | -40.9 ± 0.6 |
| 4-pyridyl | 48.2 ± 0.6 | -30.0 ± 0.6 |
| formyl | 47.7 ± 0.3 | -35.7 ± 0.3 |